Easiest reactions found, calculated (gas phase, no zero-point energy; relative to separate molecules; products apart, ions in contact; closed-shell steps only)

Reactions of C1NOC12NS2.C=C(Br)N(C)C
- CN(C)[C@](C)(Br)N1S[C@]12CNO2: activation energy 119 ± 4 kJ/mol; ΔE -99 ± 4 kJ/mol
- CN(C)[C@](C)(Br)N1S[C@@]12CNO2: activation energy 122 ± 4 kJ/mol; ΔE -101 ± 4 kJ/mol

---

Reactions of C#CNOC#COC(C)=O
- CC(=O)OC(=C=O)C=C=N: activation energy 10 ± 3 kJ/mol; ΔE -427 ± 3 kJ/mol

---

Reactions of CSC/C(O)=[O+]/CCO
- C/C=[O+]\C(=O)CSC.O: activation energy 220 ± 3 kJ/mol; ΔE 83 ± 3 kJ/mol
- CC=[OH+].CSCC(=O)O: activation energy 222 ± 3 kJ/mol; ΔE 39 ± 3 kJ/mol
- C=C([OH2+])OCCO.C=S: activation energy 286 ± 3 kJ/mol; ΔE 202 ± 3 kJ/mol
- C[S+]1CC1O.O=CCO: activation energy 291 ± 3 kJ/mol; ΔE 73 ± 3 kJ/mol

---

Reactions of C[C@H]1C[C@@H](NO)CO1
- CC1CC(=N)CO1.O: activation energy 264 ± 2 kJ/mol; ΔE -114 ± 2 kJ/mol
- C[C@H]1CN[C@@H](O)CO1: activation energy 333 ± 2 kJ/mol; ΔE -148 ± 2 kJ/mol
- C/C=C/C(CO)NO: activation energy 348 ± 2 kJ/mol; ΔE 48 ± 2 kJ/mol
- C=C(CC(C)O)NO: activation energy 359 ± 2 kJ/mol; ΔE 29 ± 2 kJ/mol
- COC(C)C/C=N/O: activation energy 399 ± 2 kJ/mol; ΔE 25 ± 2 kJ/mol

---

Reactions of CC=C=C=C(C)CCC
- C=CC.CC#C/C=C/C: activation energy 213 ± 2 kJ/mol; ΔE 65 ± 2 kJ/mol
- CCC#C/C(C)=C/CC: activation energy 269 ± 2 kJ/mol; ΔE -35 ± 2 kJ/mol

---

Reactions of NC(=O)C[C@H]1C=CO[C@H](S)C1
- NC(=O)CC(CC=O)CC=S: activation energy 145 ± 3 kJ/mol; ΔE 19 ± 3 kJ/mol
- NC(=O)CC(/C=C\O)CC=S: activation energy 183 ± 3 kJ/mol; ΔE 57 ± 3 kJ/mol
- N=C(O)C[C@H]1C=CO[C@H](S)C1: activation energy 199 ± 3 kJ/mol; ΔE 47 ± 3 kJ/mol
- C=CS.NC(=O)C/C=C/C=O: activation energy 212 ± 3 kJ/mol; ΔE 118 ± 3 kJ/mol
- CC(/C=C\OC=S)CC(N)=O: activation energy 353 ± 3 kJ/mol; ΔE 43 ± 3 kJ/mol
- C[C@H]1C=CO[C@H](S)C1.N=C=O: activation energy 359 ± 3 kJ/mol; ΔE 66 ± 3 kJ/mol
- O=C1C[C@@H]2C[C@@H](S)OC[C@H]2N1: activation energy 396 ± 3 kJ/mol; ΔE -27 ± 3 kJ/mol

---

Reactions of CC#CC([SiH3])C(=N)C(C)(C)C
- CC(C)(C)C#N.CC=C=C[SiH3]: activation energy 181 ± 3 kJ/mol; ΔE 17 ± 3 kJ/mol
- CC1CC(C)(C)C(=N)C=C1[SiH3]: activation energy 321 ± 3 kJ/mol; ΔE -144 ± 3 kJ/mol
- CC#C[SiH2]CC(=N)C(C)(C)C: activation energy 388 ± 3 kJ/mol; ΔE -69 ± 3 kJ/mol
- CC#CC([SiH3])C#N.CC(C)C: activation energy 434 ± 3 kJ/mol; ΔE 39 ± 3 kJ/mol

---

Reactions of CSCN(C)C(N)O
- CNCSC.NC=O: activation energy 163 ± 2 kJ/mol; ΔE -4 ± 2 kJ/mol
- CSCN(C)C=O.N: activation energy 173 ± 2 kJ/mol; ΔE -34 ± 2 kJ/mol
- CSCN(C)C=N.O: activation energy 189 ± 2 kJ/mol; ΔE 21 ± 2 kJ/mol
- CNCSC.N=CO: activation energy 207 ± 2 kJ/mol; ΔE 41 ± 2 kJ/mol